Lowest calculated barriers found (gas phase, electronic energies; reactants and products apart; closed-shell steps only)

Start: C1ON[SiH2]1.C=C(S)C#CCl
  SC(=C=CCl)C[SiH]1CON1   Ea = 26.3 ± 0.7 kcal/mol, ΔE = -40.3 ± 0.7 kcal/mol
  CC(S)=C=C(Cl)[SiH]1CON1   Ea = 31.9 ± 0.7 kcal/mol, ΔE = -45.1 ± 0.7 kcal/mol
  C=C(S)/C(=C/Cl)[SiH]1CON1   Ea = 34.7 ± 0.7 kcal/mol, ΔE = -55.0 ± 0.7 kcal/mol

---

Start: CCC1(O)N=N1
  CC[C]O.N#N   Ea = 26.5 ± 0.5 kcal/mol, ΔE = -7.5 ± 0.4 kcal/mol
  CCC1=NN1O   Ea = 72.0 ± 0.6 kcal/mol, ΔE = +41.5 ± 0.4 kcal/mol
  CC=C1N=N1.O   Ea = 87.8 ± 0.4 kcal/mol, ΔE = +34.4 ± 0.4 kcal/mol

---

Start: C=N/N=C\C(C)(N)CC
  CCC1(C)C=NN(C)N1   Ea = 69.5 ± 2.1 kcal/mol, ΔE = +3.5 ± 0.6 kcal/mol
  C=N/N=C\C(C)=N.CC   Ea = 104.7 ± 0.6 kcal/mol, ΔE = +16.4 ± 0.6 kcal/mol

---

Start: CN[C@]1(C)OPSC[C@H]1C=S
  C/[NH+]=C(/C)OPSC/C=C/[S-]   Ea = 27.6 ± 0.8 kcal/mol, ΔE = +16.9 ± 0.8 kcal/mol
  CNC1(C)OPSC/C=C\S1   Ea = 32.2 ± 0.8 kcal/mol, ΔE = +2.6 ± 0.8 kcal/mol
  C/[NH+]=C(\C)OPSC/C=C/[S-]   Ea = 35.5 ± 0.8 kcal/mol, ΔE = +21.1 ± 0.8 kcal/mol
  CN1SC[C@@H]2CSPO[C@]21C   Ea = 75.0 ± 0.9 kcal/mol, ΔE = -4.8 ± 0.8 kcal/mol
  C.C/N=C1\OPSCC1C=S   Ea = 105.6 ± 0.8 kcal/mol, ΔE = +12.1 ± 0.8 kcal/mol

---

Start: C=C=C=NC(C)CN
  C=CC#N.C=CCN   Ea = 35.0 ± 0.6 kcal/mol, ΔE = -15.7 ± 0.6 kcal/mol
  C=C[C]/N=C(/C)CN   Ea = 50.8 ± 0.7 kcal/mol, ΔE = +5.1 ± 0.6 kcal/mol
  C=C=C/N=C/C.C=N   Ea = 51.9 ± 0.6 kcal/mol, ΔE = +14.5 ± 0.6 kcal/mol

---

Start: CC1=C[C@]2(F)CC[C@@]1(C)C2
  C=C.CC1=C(C)CC(F)=C1   Ea = 51.5 ± 0.7 kcal/mol, ΔE = +34.3 ± 0.7 kcal/mol
  C=C1C=C(F)CC1(C)CC   Ea = 72.9 ± 2.2 kcal/mol, ΔE = +7.6 ± 0.7 kcal/mol
  C=CC1(F)CC(C)=C(C)C1   Ea = 76.7 ± 0.7 kcal/mol, ΔE = +7.0 ± 0.7 kcal/mol
  C=C1CC(F)(CC)C=C1C   Ea = 80.3 ± 2.1 kcal/mol, ΔE = +2.2 ± 0.7 kcal/mol
  C=C1CCC(C)(F)C=C1C   Ea = 100.5 ± 0.8 kcal/mol, ΔE = -1.2 ± 0.7 kcal/mol

---

Start: BC1(O)CC1.CC/C=[BH-]/C#[O+]
  BC1(OC(=O)BCCC)CC1   Ea = 28.1 ± 0.9 kcal/mol, ΔE = -24.1 ± 0.8 kcal/mol

---

Start: CCC(O)(F)Cl.CSC1=COC1
  CCC(=O)F.CSC1(Cl)COC1   Ea = 29.4 ± 0.8 kcal/mol, ΔE = -20.0 ± 0.8 kcal/mol

---

Start: CC1C=NC(Cl)=C1C#N
  CC1=C(C#N)C(Cl)=NC1   Ea = 23.7 ± 0.6 kcal/mol, ΔE = -6.3 ± 0.6 kcal/mol
  CC1=CN=C(Cl)C1C#N   Ea = 32.1 ± 0.6 kcal/mol, ΔE = +2.0 ± 0.6 kcal/mol
  CC1C=C(C#N)C(Cl)=N1   Ea = 37.1 ± 0.6 kcal/mol, ΔE = -3.1 ± 0.6 kcal/mol
  CC1(C#N)C=CN=C1Cl   Ea = 50.0 ± 0.6 kcal/mol, ΔE = +3.8 ± 0.6 kcal/mol
  N#C[C@H]1C(Cl)=N[C@@H]2C[C@@H]21   Ea = 79.6 ± 0.7 kcal/mol, ΔE = +12.1 ± 0.6 kcal/mol

---

Start: OCC1=C=NCCO1
  C=C.N#CC(=O)CO   Ea = 24.1 ± 0.6 kcal/mol, ΔE = -31.3 ± 0.6 kcal/mol
  C1=NCCOC12CO2   Ea = 27.5 ± 0.6 kcal/mol, ΔE = -32.5 ± 0.6 kcal/mol
  C=NC#CCO.C=O   Ea = 39.1 ± 0.6 kcal/mol, ΔE = +12.1 ± 0.6 kcal/mol

---

Start: C1N[C@H]2O[C@@H]12.[SiH3]C1=NN1
  [SiH3][C@]12NN1[C@@H]1NC[C@@H]1O2   Ea = 8.5 ± 0.6 kcal/mol, ΔE = -59.4 ± 0.6 kcal/mol
  C1CC(O[SiH2]C2=NN2)N1   Ea = 50.4 ± 0.6 kcal/mol, ΔE = -76.5 ± 0.6 kcal/mol

---

Start: C=CON/C(N)=C(\N)C=N
  N=CC(N)(CC=O)C(=N)N   Ea = 16.6 ± 0.7 kcal/mol, ΔE = -52.0 ± 0.7 kcal/mol
  C=CO[N-]/C([NH3+])=C(\N)C=N   Ea = 56.2 ± 0.7 kcal/mol, ΔE = +43.0 ± 0.7 kcal/mol